Addition, calculated (gas phase, no zero-point energy; relative to separate molecules; closed-shell steps only)

(barrier, reaction energy; eV)
- NC(Cl)SN=S.OCCP → NC(Cl)SNSPCCO: 0.89 ± 0.09, -1.63 ± 0.09
- NC(=S)Cl.S=CC1=CC1 → N[C@H](Cl)S[C@@H]1C=C1C=S: 1.12 ± 0.03, -0.21 ± 0.03
- CS/C(S)=C/S.Cc1coc(Br)c1 → CSC(=S)[C@H](S)[C@]1(Br)CC(C)=CO1: 1.35 ± 0.04, -0.97 ± 0.04
- C=C1[C@@H]2C=C[C@H]12.O=CCC(=O)O → C[C@]1(O/C=C\C(=O)O)[C@H]2C=C[C@H]21: 1.45 ± 0.03, -1.00 ± 0.02
- CNO/N=C\O.OC(O)=C1CO1 → CNON(CO)C1(C(=O)O)CO1: 1.74 ± 0.04, -1.82 ± 0.04
- BrC1=NNCC1.SC1CO1 → Br[C@]1(S[C@H]2CO2)CCNN1: 1.77 ± 0.04, -0.51 ± 0.03
- CSC(=S)Cl.O=c1so/c(=N/O)s1 → CS[C@](S)(Cl)[C@]1(N=O)OSC(=O)S1: 1.79 ± 0.04, 0.47 ± 0.04